[1,4] hydrogen shift: 12 computed examples (electronic energies, gas phase; closed-shell steps only; machine-learned potential)

barrier, reaction energy in kJ/mol
- CNCSS → C[NH2+]CS[S-]: 61 ± 1, 57 ± 1
- CC1C(=C=C=O)N1S → CC1C(C=C=O)=[N+]1[S-]: 64 ± 2, -31 ± 2
- C=C=C1OC=C(C)N1P → C=C[C-]1OC=C(C)[N+]1=P: 69 ± 3, -73 ± 3
- COC(=C=CN)CO → CO/C(=C\C=[NH2+])C[O-]: 149 ± 2, 106 ± 2
- CC=C=CN(C)CC → C/C=[N+](/C)[CH-]/C=C/C: 151 ± 2, 29 ± 2
- CCC(=S)C(=O)C(C)C → CCC(=[SH+])C([O-])=C(C)C: 224 ± 9, 168 ± 9
- C=CN(CC)C(=C)Br → C=C/[N+](=C/C)[C-](C)Br: 234 ± 2, 149 ± 2
- C=C1N[SiH2]CC1N → CC1=[NH+][SiH-]CC1N: 271 ± 2, 116 ± 2
- CC1=CN(N)CC1 → CC1C=[N+]([NH-])CC1: 289 ± 2, 43 ± 2
- NC(=O)CN=C=S → N/C([O-])=C/N=C=[SH+]: 314 ± 2, 173 ± 2
- CS(=O)(=O)CN=C=S → CS(=O)([O-])=C[N+]#CS: 316 ± 2, 182 ± 2
- C=CP(C)/C(C)=C1/CCCO1 → C=CP(C)C(C)C1=[O+][CH-]CC1: 365 ± 3, 205 ± 3